Lowest calculated barriers found (gas phase, no zero-point energy; relative to separate molecules; ±3 kJ/mol)

# FC1C=NC1.N/C=C/SC=O

| product | barrier (kJ/mol) | reaction energy (kJ/mol) |
|---|---|---|
| N=C[C@H](SC=O)[C@H]1NC[C@@H]1F | 100 | -83 |
| N[C@H](CSC=O)[C@H]1N=C[C@@H]1F | 165 | -90 |
| N=CC(SC=O)N1CC(F)C1 | 203 | -80 |
| N/C=C/SCO[C@H]1N=C[C@@H]1F | 217 | -15 |